Lowest calculated barriers found (electronic energies, gas phase; products apart; from a machine-learned potential, ±0.02 eV)

From C=CC[C@@H](O)S[C@H](C)F
* C=CCC=O.CC(F)S, barrier 2.07 eV; ΔE 0.63 eV
* C=CC.CC(F)SC=O, barrier 4.01 eV; ΔE 0.37 eV  (loss of propene)

From Cc1c[nH]nc1[SiH3]
* Cc1[c-][n+]([SiH3])[nH]c1, barrier 1.87 eV; ΔE 1.63 eV  ([1,2] shift of a group)
* Cc1cn[nH]c1[SiH3], barrier 2.16 eV; ΔE -0.05 eV  ([1,5] hydrogen shift)
* CC1=C([SiH3])N=NC1, barrier 2.38 eV; ΔE 1.08 eV  ([1,5] hydrogen shift)
* CC1=CNNC1=[SiH2], barrier 2.80 eV; ΔE 1.98 eV  ([1,3] hydrogen shift)
* CC1=[C-][NH2+]N=C1[SiH3], barrier 3.85 eV; ΔE 3.04 eV  ([1,2] hydrogen shift)
* CC1=C2[SiH2]N2NC1, barrier 4.26 eV; ΔE 2.54 eV